Isomers by computed energy, kcal/mol (electronic energies, gas phase; best shapes found; machine-learned potential, ±0.3 kcal/mol)

| isomer | energy |
|---|---|
| C=CC(CC)C(C)=O | 0.0 |
| CCC1=CCOC1C | 1.6 |
| C=C/C(=C\CO)CC | 14.0 |
| CC[C@H]1[C@@H]2CO[C@]12C | 32.9 |